Dissociation: 9 computed examples (gas phase, no zero-point energy; products in contact; closed-shell steps only; machine-learned potential)

(reaction energy; kcal/mol)
CC[C@@H]1S[C@@](N)(Br)[C@H]1C → CC[C@@H]1SC(=[NH2+])[C@H]1C.[Br-]: -0.4 ± 0.7
C[Si](C)(C)C[Br+]CO → C=[OH+].C[Si](C)(C)CBr: 4.8 ± 0.6
CC1=CC(N)(Br)C1 → CC1=CC(=[NH2+])C1.[Br-]: 4.2 ± 0.5
CCN(N)N=C=C=S → CC[N-]N.N#CC#[S+]: 13.2 ± 2.1
C[C@@](N)(Br)[C@H]1CCN1 → CC(=[NH2+])C1CCN1.[Br-]: 10.6 ± 0.6
C[C@@H]([SiH2]C=O)[C@@H](N)Cl → CC(C=[NH2+])[SiH2]C=O.[Cl-]: 11.4 ± 0.6
C=CN(CSCC)SN → C=C[N-]CSCC.[NH2+]=S: 42.7 ± 2.1
CCN(C)SC(=O)N(N)CC → CCN(C)[S+]=C=O.CC[N-]N: 70.9 ± 2.1
C=C(CN)C1=NC(C=S)CN1 → C=C=C1[N-]C(C=S)CN1.C=[NH2+]: 94.6 ± 2.1